Computed reactions and their energies (electronic energies, gas phase; relative to separate molecules; products apart, ions in contact; closed-shell steps only)

{"reactant": "CCC1(OC(C)=N)COCN1", "reactions_ev": [{"product": "CC(=N)O.CCC1=NCOC1", "reaction_energy": 0.25, "error": 0.03}, {"product": "CC(N)=O.CCC1=COCN1", "reaction_energy": 0.24, "error": 0.03}, {"product": "C=NC(CC)(CO)OC(C)=N", "reaction_energy": 0.41, "error": 0.03}, {"product": "C=C(N)OC1(CC)COCN1", "reaction_energy": 0.49, "error": 0.03, "type": "[1,3] hydrogen shift"}]}

* * *

{"reactant": "C=C(C#CO)C=O", "reactions_ev": [{"product": "CC(=C=C=O)C=O", "reaction_energy": -0.76, "error": 0.01, "type": "[1,5] hydrogen shift"}]}

* * *

{"reactant": "C=CN[C@@H](C)[C@@H](Cl)C(=C)F", "reactions_ev": [{"product": "C/C(F)=C/Cl.C=C/N=C/C", "reaction_energy": 0.82, "error": 0.03}, {"product": "C/C(F)=C\\Cl.C=CNC=C", "reaction_energy": 1.01, "error": 0.03}, {"product": "C[C@@H]1N=CC[C@@](C)(F)[C@@H]1Cl", "reaction_energy": -1.24, "error": 0.03}, {"product": "C[C@@H]1N=CCC[C@@H](F)[C@@H]1Cl", "reaction_energy": -0.9, "error": 0.03}, {"product": "C=C(F)/C(Cl)=C\\C.C=CN", "reaction_energy": 0.86, "error": 0.03}, {"product": "C=CC(Cl)C(=C)F.C=CN", "reaction_energy": 0.99, "error": 0.03}]}

* * *

{"reactant": "F/C(S)=C/P.NCB(O)C=O", "reactions_ev": [{"product": "NCB(O)[C@@H](O)[C@H](P)C(F)=S", "reaction_energy": -1.23, "error": 0.03, "type": "addition"}, {"product": "NCB(O)[C@@H](O)[C@@H](P)C(F)=S", "reaction_energy": -1.26, "error": 0.03, "type": "addition"}, {"product": "NCB(O)[C@@H](O)[C@@](F)(S)C=P", "reaction_energy": -0.85, "error": 0.03, "type": "addition"}, {"product": "NCB(O)C(O)S/C(F)=C\\P", "reaction_energy": -0.82, "error": 0.03, "type": "addition"}]}

* * *

{"reactant": "CCC(O)NN.CN=C=C=NC", "reactions_ev": [{"product": "C/N=C\\C#[N+]C.CCC(O)[N-]N", "reaction_energy": 0.71, "error": 0.09, "type": "hydrogen transfer between molecules"}]}

* * *

{"reactant": "C=COCC(=C)[N+](=O)[O-]", "reactions_ev": [{"product": "C=C(CCC=O)[N+](=O)[O-]", "reaction_energy": -0.83, "error": 0.03, "type": "[3,3] sigmatropic shift"}, {"product": "C=C1COC2CON1O2", "reaction_energy": -0.09, "error": 0.03}, {"product": "C=COCC(=C)ON=O", "reaction_energy": 0.09, "error": 0.03, "type": "[1,2] shift of a group"}, {"product": "C#CCOC=C.O=NO", "reaction_energy": 1.42, "error": 0.03}, {"product": "C=C1CO[N+]1=O.C=C[O-]", "reaction_energy": 2.68, "error": 0.09}]}

* * *

{"reactant": "F/N=C1\\CC1=S.[C-]#[N+]C(=O)OCl", "reactions_ev": [{"product": "O=C(OCl)N1[C]N(F)C2=C(C2)S1", "reaction_energy": 0.22, "error": 0.04, "type": "[4+2] cycloaddition"}]}

* * *

{"reactant": "C=CCO/C=C/[SiH3]", "reactions_ev": [{"product": "C=CCC([SiH3])C=O", "reaction_energy": -0.61, "error": 0.02, "type": "[3,3] sigmatropic shift"}, {"product": "C=CC.O=C=C[SiH3]", "reaction_energy": -0.07, "error": 0.02, "type": "loss of propene"}, {"product": "C=C=C.O=CC[SiH3]", "reaction_energy": 0.83, "error": 0.02}, {"product": "CC1COC=C1[SiH3]", "reaction_energy": -0.91, "error": 0.02}, {"product": "[SiH3]CC1C=CCO1", "reaction_energy": -0.61, "error": 0.02}]}

* * *

{"reactant": "C=C(/C=N/O)SC=S", "reactions_ev": [{"product": "ON1C=C(SC=S)C1", "reaction_energy": 1.08, "error": 0.02, "type": "ring closure (ring of 4)"}, {"product": "O/N=C/C(=S)CC=S", "reaction_energy": 0.05, "error": 0.02, "type": "[1,3] shift of a group"}, {"product": "C=C=CNO.S=C=S", "reaction_energy": 0.93, "error": 0.02}, {"product": "C=C(C#N)SC=S.O", "reaction_energy": -1.11, "error": 0.02, "type": "loss of water"}, {"product": "ON=C=C1CSCS1", "reaction_energy": 0.27, "error": 0.02}]}

* * *

{"reactant": "N#CN=C1C=C1.NCC(O)[SiH3]", "reactions_ev": [{"product": "NCC(O)[SiH2]N=C=NC1C=C1", "reaction_energy": -1.83, "error": 0.03, "type": "addition"}, {"product": "N#CNC1=C[C@@H]1[SiH2][C@@H](O)CN", "reaction_energy": -0.95, "error": 0.03, "type": "addition"}, {"product": "N=C=NC1([SiH2]C(O)CN)C=C1", "reaction_energy": -0.94, "error": 0.03, "type": "addition"}]}

* * *

{"reactant": "C#CC(C)(F)CN", "reactions_ev": [{"product": "C=C=C(C)F.C=N", "reaction_energy": 1.13, "error": 0.02}, {"product": "C#C/C(C)=C\\N.F", "reaction_energy": 0.19, "error": 0.02, "type": "loss of hydrogen fluoride"}, {"product": "C#C/C(C)=C/N.F", "reaction_energy": 0.28, "error": 0.02, "type": "loss of hydrogen fluoride"}, {"product": "C#CC(=C)CN.F", "reaction_energy": 0.59, "error": 0.02, "type": "loss of hydrogen fluoride"}, {"product": "CC(=C=CF)CN", "reaction_energy": 0.17, "error": 0.02, "type": "[1,3] shift of a group"}, {"product": "CC(F)=C=CCN", "reaction_energy": 0.12, "error": 0.02, "type": "[1,3] shift of a group"}, {"product": "CC1(CN)C=C1F", "reaction_energy": 1.19, "error": 0.02}, {"product": "CC1(F)C=CNC1", "reaction_energy": -1.27, "error": 0.02}, {"product": "C#CCC(C)(N)F", "reaction_energy": -0.48, "error": 0.02}, {"product": "C#CC(C)F.C=N", "reaction_energy": 1.16, "error": 0.02}]}

* * *

{"reactant": "C=CC1C(=O)C=C1C", "reactions_ev": [{"product": "C=C/C=C(/C)C=C=O", "reaction_energy": -0.2, "error": 0.01, "type": "ring opening"}, {"product": "C=C=CC(=O)/C=C/C", "reaction_energy": 0.26, "error": 0.02}, {"product": "C=CC1=C(C)C=C1O", "reaction_energy": 1.85, "error": 0.01, "type": "[1,5] hydrogen shift"}]}